Isomers, calculated energies in kcal/mol (gas phase, no zero-point energy; best shapes found; ±0.6 kcal/mol)

CCNC(Cl)(Br)SS  0.0
CCNC(S)(Cl)SBr  2.7
CCNC(S)(Br)SCl  4.7
CCNSC(S)(Cl)Br  14.9
CCN[SH+]C([S-])(Cl)Br  42.3

C/C=c1\oc(=C=O)oc1=O  0.0
C=C[C@@]12O[C@]1(C=O)OC2=O  15.8
C=CC1=C(O)OC(=C=O)O1  30.6
C[C@@H]1C(=O)[C@@]23OC(=O)[C@@]12O3  42.5